Easiest reactions found, calculated (electronic energies, gas phase; reactants and products apart; closed-shell steps only)

product, barrier, reaction energy (eV)

**CC#CC1=NOS1.CC1=C[C]NC1**
CC1=CC(CC#CC2=NOS2)NC1	0.49 ± 0.04	-1.94 ± 0.04  (addition)

**CC[C@]1(Cl)OC[C@]1(C)N**
CCC(=O)C(C)(N)CCl	2.67 ± 0.03	-0.77 ± 0.03
C=O.CC/C(Cl)=C(/C)N	2.78 ± 0.09	0.61 ± 0.03  (retro-[2+2] cycloaddition)
C=C1COC1(Cl)CC.N	3.45 ± 0.03	0.92 ± 0.03  (loss of ammonia)
CCC(Cl)OCC(C)=N	3.82 ± 0.03	-0.22 ± 0.03
CCC(Cl)(OC)C(C)=N	3.97 ± 0.03	-0.04 ± 0.03

**COCC/C(O)=[O+]/C**
COC1CCOC[OH+]1	2.40 ± 0.01	1.10 ± 0.01
CC[O+](C)C(=O)OC	3.40 ± 0.01	0.94 ± 0.01
CO/C(O)=C/C[OH+]C	3.95 ± 0.02	1.26 ± 0.01

**C=C=C=C(N)N.NC1=CN1S**
C=C=CC(=N)N.NC1=CN1S	0.36 ± 0.03	-0.72 ± 0.03
N=C(N)C#CCC1(N)C=N1.S	0.64 ± 0.03	-2.45 ± 0.03
NC1(N)C#CC[C@]2(N)[C@H]1N2S	0.74 ± 0.03	-1.57 ± 0.03  ([4+2] cycloaddition)

**C=C(CCl)PC.CC(C#N)ON**
C=C(CCl)P(C)C(=N)C(C)ON	2.17 ± 0.04	-0.48 ± 0.04  (addition)
C=C(CCl)P(C)/N=C/C(C)ON	3.14 ± 0.04	-0.58 ± 0.04  (addition)
CP[C@](C)(CCl)C[C@@H](C#N)ON	4.01 ± 0.04	-0.95 ± 0.04  (addition)

**CC1=C(C(C)N)C1**
C=C1C/C1=C/C.N	2.34 ± 0.02	0.57 ± 0.02  (loss of ammonia)
CC=C=C(C)CN	2.55 ± 0.09	-0.68 ± 0.02
C=CC1=C(C)C1.N	3.17 ± 0.02	0.56 ± 0.02  (loss of ammonia)